Calculated reactions (gas phase, electronic energies; relative to separate molecules; closed-shell steps only)

reaction, barrier (kcal/mol)
CCOCC.[SiH3]C12C=C1C2 -> CCOCCC1C=C([SiH3])C1 | 34.1 ± 0.7
CC(N)C1=NCC1 -> C=NC(=C)C(C)N | 37.6 ± 0.5
CC(N)C1=NCC1 -> C=C.CC(N)C#N | 54.5 ± 2.1
CC(N)C1=NCC1 -> C=CC1=NCC1.N | 73.8 ± 0.5
CC(N)C1=NCC1 -> C/C(N)=C1/CCN1 | 76.4 ± 0.5
CC(N)C1=NCC1 -> C/C=C1/CC=N1.N | 77.2 ± 0.5
C=CC(C)(C)P -> CC(C)=CCP | 47.8 ± 0.4
C=CC(C)(C)P -> CC1PC1(C)C | 55.5 ± 0.4
N#COCC(N)(S)CO -> N#COCC([NH3+])([S-])CO | 30.7 ± 0.6
N#COCC(N)(S)CO -> N#COCC(=N)CO.S | 50.9 ± 0.7
N#COCC(N)(S)CO -> N#CO/C=C(\N)CO.S | 53.3 ± 0.6
N#COCC(N)(S)CO -> N=C1NC(S)(CO)CO1 | 59.5 ± 0.6
N#COCC(N)(S)CO -> COC#N.NC(=S)CO | 77.9 ± 0.6
N#COCC(N)(S)CO -> N=C1OC[C@](N)(S)[C@H]1O | 84.5 ± 0.7
CC1=NC1(C)C#CN -> CC(=N)C(C)=C=C=N | 47.3 ± 2.1
CC1=NC1(C)C#CN -> C=C=NC(C)=C=CN | 51.4 ± 0.6
CC1=NC1(C)C#CN -> CC1=NC1(C)C=C=N | 73.4 ± 0.6
C[C@H]1CC2=C1[C@](F)(SCN)S2 -> CC1CC(=S)/C1=C(/F)SCN | 9.9 ± 0.8
C[C@H]1CC2=C1[C@](F)(SCN)S2 -> C=C1SC(F)(SCN)/C1=C\C | 27.9 ± 0.8
C=NC(C)=C=N.C[C@]12C[C@@H]1C2=S -> CC1=NCS[C@]2(C1=N)[C@H]1C[C@@]12C | 10.2 ± 0.8
C=NC(C)=C=N.C[C@]12C[C@@H]1C2=S -> C=N[C@](C)(C=N)SC1=C2C[C@@]21C | 50.3 ± 0.9
C=C(C#C[SiH3])CC(C)S -> CC1=C=C([SiH3])SC(C)C1 | 57.0 ± 0.6
C=C(C#C[SiH3])CC(C)S -> C=C1CC(C)S/C1=C\[SiH3] | 64.5 ± 2.1
C=C(C#C[SiH3])CC(C)S -> C=C(C)S.C=C=C=C[SiH3] | 67.8 ± 0.6
C=C(C#C[SiH3])CC(C)S -> C=C(C#C[SiH3])/C=C/C.S | 72.0 ± 0.7
N[C@H]1CS[C@@H](CBr)N1 -> NC(CS)/N=C/CBr | 49.1 ± 0.6
N[C@H]1CS[C@@H](CBr)N1 -> BrCC1N=CCS1.N | 53.3 ± 0.6
N[C@H]1CS[C@@H](CBr)N1 -> N=CCSC(N)CBr | 62.5 ± 0.6
CN[C@H](C(=O)C=S)[C@@H](C)N -> CC(N)C1C(=O)C([S-])[NH+]1C | 19.8 ± 0.7
CN[C@H](C(=O)C=S)[C@@H](C)N -> CC=N.CN/C=C(\O)C=S | 31.1 ± 0.7
CN[C@H](C(=O)C=S)[C@@H](C)N -> CN/C=C(/C)N.O=C=CS | 36.6 ± 0.7
C/C=C/C(C)F.CSC1(S)NS1 -> CS[C@]1(S[C@H](C)C[C@@H](C)F)NS1 | 43.8 ± 0.9
C=C(N)BOC.S=C1COC1=S -> COBC(=N)CSC1OCC1=S | 19.9 ± 0.8
C=C(N)BOC.S=C1COC1=S -> C=C(N)B(OC)SC1=C(S)CO1 | 20.3 ± 0.8
C=C(N)BOC.S=C1COC1=S -> CO[BH-](SC1=COC1=S)C(C)=[NH2+] | 21.6 ± 0.8
C=C(N)BOC.S=C1COC1=S -> C=C(N)B(OC)SC1OCC1=S | 27.0 ± 0.9